Isomers, calculated energies in eV (electronic energies, gas phase; best shapes found; machine-learned potential, ±0.03 eV)

COC1=CCN=CC1 < COCC1C=CC=N1 < C=C1N=CCC1OC < COC1C=CN=CC1 < CO[C@@H]1[C@@H]2C=NC[C@@H]21 < CO[C@@H]1C=CN2C[C@H]12
0.00, 0.14, 0.18, 0.23, 0.63, 1.11

Cl/C=C1/NBCCS1 < ClCC1=NBCCS1 < B=NC(CCl)SC=C < B/N=C(/CCl)SC=C < ClCC#[N+][BH-]1CCS1 < SCCBN=C=CCl < SC/C=[BH-]\[N+]#CCCl
0.00, 0.48, 1.39, 1.40, 1.44, 1.54, 2.52

C[C@@H]1C=C(N)C[C@H]1CF < C[C@H](C=C=N)[C@@H](C)CF < CC(N)=C=CC(C)CF < C[C@@H]1/C(=C\N)[C@]1(C)CF < C[C@H](C#CN)[C@@H](C)CF < C[C@@H](CF)[C@@H]1C/C1=C\N
0.00, 1.09, 1.31, 1.47, 1.51, 1.55

BC1=CC(C)(C)CCC1 < BC1=CC(C)(C)C(C)C1 < BC1(C)C=CC(C)(C)C1 < B/C(C)=C/C(C)(C)C=C < BC(=C)[C@@H]1[C@@H](C)C1(C)C < BC(=C)[C@@H]1[C@H](C)C1(C)C
0.00, 0.13, 0.43, 1.10, 1.25, 1.31

O=C=CC=S < O=C=C=CS < OC=C=C=S < OC#CC=S < OC1=C2SC12
0.00, 0.77, 0.84, 1.55, 2.98

C=CC(CC#N)N=O < C=CC(C)(C#N)N=O < C=CC1(N=O)CC1=N
0.00, 0.04, 1.49